Easiest reactions found, calculated (gas phase, no zero-point energy; relative to separate molecules; products apart, ions in contact; closed-shell steps only)

C=C/C=C(/C)S.FC1=COCN1
  C=C[C@H](C(C)=S)[C@]1(F)COCN1   energy change -34 ± 1 kcal/mol   barrier 17 ± 1 kcal/mol  (addition)
  C=C/C=C(/C)SC1(F)COCN1   energy change -29 ± 1 kcal/mol   barrier 25 ± 1 kcal/mol  (addition)
  C/C(S)=C/[C@H](C)[C@@H]1OCN=C1F   energy change -41 ± 1 kcal/mol   barrier 26 ± 1 kcal/mol  (addition)
  C=C[C@H](C(C)=S)[C@H]1OCN[C@@H]1F   energy change -32 ± 1 kcal/mol   barrier 27 ± 1 kcal/mol  (addition)
  C[C@]1(S)C=CC[C@]2(F)NCO[C@@H]21   energy change -54 ± 1 kcal/mol   barrier 28 ± 1 kcal/mol  ([4+2] cycloaddition)
  C[C@]1(S)C=CC[C@H]2OCN[C@]21F   energy change -52 ± 1 kcal/mol   barrier 29 ± 1 kcal/mol  ([4+2] cycloaddition)
  C=C[C@H]([C@H](C)S)[C@@H]1OCN=C1F   energy change -36 ± 1 kcal/mol   barrier 29 ± 1 kcal/mol  (addition)
  C=CCC(C)=[SH+].FC1=COC[N-]1   energy change 34 ± 2 kcal/mol   barrier 43 ± 2 kcal/mol  (hydrogen transfer between molecules)

C=C(O)C1=C(N)CN[SiH2]S1
  C/C(O)=C1/S[SiH2]NCC1=N   energy change -5 ± 1 kcal/mol   barrier 26 ± 1 kcal/mol  ([1,5] hydrogen shift)
  NC12CN[SiH2]SC1=C(O)C2   energy change 8 ± 1 kcal/mol   barrier 51 ± 1 kcal/mol  (ring closure (ring of 4))
  C/C(O)=C1\S[Si@H]2NC[C@@]12N   energy change 9 ± 1 kcal/mol   barrier 55 ± 1 kcal/mol
  C=C=C1S[SiH2]NCC1=N.O   energy change 29 ± 1 kcal/mol   barrier 56 ± 1 kcal/mol  (loss of water)

CCSCCO.CSC=C1CC1
  CCSCCOC(SC)C1CC1   energy change -25 ± 1 kcal/mol   barrier 46 ± 1 kcal/mol  (addition)
  CCSCCOC1(CSC)CC1   energy change -23 ± 1 kcal/mol   barrier 51 ± 1 kcal/mol  (addition)
  CSCC1(CCSCCO)CC1   energy change -30 ± 1 kcal/mol   barrier 91 ± 1 kcal/mol  (addition)
  CS[C@H](C1CC1)[C@@H](C)SCCO   energy change -31 ± 1 kcal/mol   barrier 99 ± 1 kcal/mol  (addition)

C[C@H]1C(=S)OC(=O)[C@@H]1C(N)=O
  C[C@H]1C(=S)OC(=O)[C@@H]1C(=N)O   energy change 15 ± 1 kcal/mol   barrier 49 ± 1 kcal/mol  ([1,3] hydrogen shift)
  CC1C=C(O)OC1=S.N=C=O   energy change 39 ± 1 kcal/mol   barrier 64 ± 1 kcal/mol  (loss of isocyanic acid)
  CC(C(O)=S)C1C(=O)NC1=O   energy change 17 ± 1 kcal/mol   barrier 64 ± 1 kcal/mol
  CC(=C=S)C(C(N)=O)C(=O)O   energy change 20 ± 1 kcal/mol   barrier 65 ± 1 kcal/mol
  CC1C(=S)OC(O)=C1C(N)=O   energy change 11 ± 1 kcal/mol   barrier 79 ± 1 kcal/mol  ([1,3] hydrogen shift)
  C=CC(=S)O/C(O)=C\C(N)=O   energy change 40 ± 1 kcal/mol   barrier 83 ± 1 kcal/mol

CCBCCC(C)=N
  C=C(N)CCBCC   energy change 4 ± 1 kcal/mol   barrier 67 ± 1 kcal/mol  ([1,3] hydrogen shift)
  CC#N.CCBCC   energy change 5 ± 1 kcal/mol   barrier 98 ± 1 kcal/mol

BOC1C=CC1.O=NCCl
  BO[C@@H]1C[C@@H](O/N=C\Cl)C1   energy change -40 ± 1 kcal/mol   barrier 27 ± 1 kcal/mol  (addition)
  BO[C@@H]1C[C@@H](O/N=C/Cl)C1   energy change -37 ± 1 kcal/mol   barrier 27 ± 1 kcal/mol  (addition)
  BO[C@H]1CC[C@@H]1O/N=C/Cl   energy change -37 ± 1 kcal/mol   barrier 29 ± 1 kcal/mol  (addition)